Isomers by computed energy, eV (gas phase, no zero-point energy; best shapes found; machine-learned potential)

| isomer | energy |
|---|---|
| ClCc1c[nH]c2ccccc12 | 0.00 |
| ClCC1=c2ccccc2=NC1 | 1.22 ± 0.03 |
| ClCC1=C2C=CC=CC2N=C1 | 1.76 ± 0.03 |

| isomer | energy |
|---|---|
| [SiH3]C1=CCCO1 | 0.00 |
| C=C(C)C(=O)[SiH3] | 0.03 ± 0.02 |
| C/C=C/C(=O)[SiH3] | 0.04 ± 0.02 |
| C=CCC(=O)[SiH3] | 0.28 ± 0.02 |
| C=C/C=C(\O)[SiH3] | 0.28 ± 0.02 |
| C1CC1C1O[SiH2]1 | 0.36 ± 0.02 |
| O=C([SiH3])C1CC1 | 0.39 ± 0.02 |
| OC([SiH3])=C1CC1 | 1.10 ± 0.02 |
| O[C@]1([SiH3])[C@H]2C[C@H]21 | 1.58 ± 0.02 |
| OC(=[SiH2])C1CC1 | 1.58 ± 0.02 |

| isomer | energy |
|---|---|
| O=CCC(=O)C1CC1 | 0.00 |
| C=CCC(=O)C1CO1 | 0.85 ± 0.01 |
| O=C(C1CC1)C1CO1 | 0.93 ± 0.01 |
| O=C1[C@@H]2CCOC[C@H]12 | 0.93 ± 0.01 |
| C=C/C=C(\O)C1CO1 | 0.95 ± 0.01 |
| O=C1C(CO)C12CC2 | 1.79 ± 0.01 |
| OC(=C1CC1)C1CO1 | 1.89 ± 0.01 |
| O/C(=C1\CO1)C1CC1 | 2.06 ± 0.02 |

| isomer | energy |
|---|---|
| OC1C=NSS1 | 0.00 |
| O/C=C\N=S=S | 0.59 ± 0.02 |
| N1SS[C@H]2O[C@@H]12 | 1.04 ± 0.02 |
| O/C(S)=C/N=S | 1.22 ± 0.09 |
| OC1=CN=[SH]S1 | 1.87 ± 0.02 |

| isomer | energy |
|---|---|
| C[C@@]12CC[C@@](C)(CC1)O2 | 0.00 |
| CC1=CCC(C)(O)CC1 | 0.20 ± 0.02 |
| C/C=C(/C)CCC(C)=O | 0.64 ± 0.02 |
| CC/C(C)=C\CC(C)=O | 0.66 ± 0.02 |
| C=CC(C)CCC(C)=O | 0.77 ± 0.02 |

| isomer | energy |
|---|---|
| C[C@H]1CCC=C[C@H]1SC=O | 0.00 |
| C[C@H]1CCC=C2OCS[C@H]21 | 0.21 ± 0.03 |
| CC1C=C(OC=S)CCC1 | 0.45 ± 0.03 |
| C/C=C/CCC1=CSCO1 | 1.08 ± 0.03 |
| C=CCCCC1=CSCO1 | 1.17 ± 0.03 |
| C=[O+]C1=CCC[C@H](C)[C@@H]1[S-] | 3.28 ± 0.09 |